Computed reactant, transition state and product (gas phase, electronic energies; ±2 kJ/mol)

CCC1=C=C(C)C(Br)CS1 → C=S.CCC#C/C(C)=C\Br (retro-[4+2] cycloaddition)

21
reactant, positions in Å
C -1.969 0.998 2.576
C -1.800 1.003 1.057
C -0.601 0.227 0.614
C 0.478 0.691 -0.016
C 1.197 0.266 -1.046
C 2.614 0.591 -1.385
C 0.510 -0.879 -1.761
Br -1.167 -0.376 -2.630
C 0.274 -1.991 -0.739
S -0.648 -1.528 0.774
H -1.113 1.469 3.057
H -2.869 1.542 2.862
H -2.054 -0.020 2.956
H -2.681 0.564 0.585
H -1.693 2.025 0.694
H 3.237 -0.306 -1.349
H 3.016 1.321 -0.689
H 2.688 0.996 -2.396
H 1.124 -1.271 -2.569
H -0.292 -2.809 -1.182
H 1.253 -2.362 -0.431

21
transition state, 177 kJ/mol above the reactant
C -1.642 1.191 2.571
C -1.878 1.314 1.068
C -0.755 0.824 0.257
C 0.162 0.895 -0.576
C 1.053 0.199 -1.360
C 2.530 0.258 -1.101
C 0.531 -0.817 -2.144
Br -1.203 -0.698 -2.889
C 0.183 -2.205 -0.522
S -0.705 -1.543 0.727
H -0.755 1.746 2.870
H -2.499 1.587 3.114
H -1.502 0.151 2.857
H -2.771 0.758 0.781
H -2.039 2.358 0.796
H 3.024 -0.639 -1.473
H 2.728 0.361 -0.036
H 2.967 1.117 -1.611
H 1.182 -1.441 -2.739
H -0.333 -2.814 -1.255
H 1.227 -2.449 -0.353

21
product, 103 kJ/mol relative to the reactant
C -1.423 1.622 2.420
C -1.822 1.767 0.952
C -0.837 1.169 0.055
C -0.025 0.636 -0.667
C 0.960 -0.017 -1.458
C 2.397 0.160 -1.051
C 0.645 -0.782 -2.514
Br -1.113 -1.077 -3.095
C -0.004 -2.945 0.025
S -0.783 -2.163 1.198
H -0.470 2.111 2.609
H -2.178 2.073 3.063
H -1.323 0.572 2.688
H -2.786 1.289 0.776
H -1.940 2.821 0.697
H 3.062 -0.385 -1.718
H 2.542 -0.200 -0.033
H 2.666 1.215 -1.068
H 1.390 -1.280 -3.113
H -0.509 -3.261 -0.883
H 1.053 -3.175 0.099

Bond lengths, start to saddle to product (Å; atoms in order): C3–S10 1.76, 2.41, 3.52; C7–C9 1.53, 2.16, 3.40


C[C@@H]1[C@@H](F)[C@]12OCS2 → C=O.C[C@H]1C(=S)[C@@H]1F (retro-[2+2] cycloaddition)

15
reactant, positions in Å
C 1.949 0.224 -0.318
C 0.662 -0.362 -0.833
C -0.441 0.554 -1.300
F -1.189 0.165 -2.372
C -0.594 -0.206 -0.035
O -0.611 0.433 1.225
C -1.635 -0.368 1.820
S -1.851 -1.435 0.344
H 1.760 1.152 0.219
H 2.634 0.431 -1.138
H 2.434 -0.462 0.374
H 0.726 -1.298 -1.375
H -0.297 1.625 -1.251
H -2.518 0.222 2.058
H -1.266 -0.903 2.693

15
transition state, 166 kJ/mol above the reactant
C 1.887 0.197 -0.242
C 0.645 -0.406 -0.840
C -0.460 0.456 -1.334
F -1.125 0.086 -2.452
C -0.676 -0.365 -0.085
O -0.747 0.515 1.046
C -1.534 0.008 1.965
S -1.788 -1.700 0.055
H 1.663 1.129 0.271
H 2.617 0.401 -1.024
H 2.338 -0.485 0.478
H 0.770 -1.330 -1.388
H -0.396 1.530 -1.216
H -1.979 0.757 2.610
H -1.451 -1.020 2.264

15
product, 55 kJ/mol relative to the reactant
C 1.849 -0.306 -0.301
C 0.686 -0.759 -1.151
C -0.480 0.179 -1.411
F -1.046 0.197 -2.651
C -0.649 -1.023 -0.582
O -0.561 1.420 1.585
C -1.471 1.080 2.302
S -1.623 -2.007 0.217
H 1.504 0.363 0.483
H 2.580 0.220 -0.913
H 2.335 -1.161 0.164
H 0.919 -1.419 -1.982
H -0.473 1.149 -0.935
H -1.803 1.709 3.141
H -2.003 0.130 2.143

Bond lengths, start to saddle to product (Å; atoms in order): C5–O6 1.41, 1.43, 3.27; C7–S8 1.83, 2.57, 3.73


C=C1CN=C=C(N)C1 → C=C1CN=CC(=N)C1 ([1,3] hydrogen shift)

16
reactant, positions in Å
C 1.943 -1.288 -0.523
C 0.799 -0.735 -0.122
C -0.164 -1.475 0.789
N -1.487 -1.365 0.104
C -1.749 -0.139 -0.004
C -1.000 0.978 -0.057
N -1.272 2.245 0.440
C 0.377 0.655 -0.595
H 2.238 -2.275 -0.192
H 2.618 -0.765 -1.186
H -0.208 -1.005 1.774
H 0.124 -2.517 0.893
H -1.044 2.997 -0.191
H -2.211 2.349 0.789
H 1.059 1.405 -0.189
H 0.440 0.705 -1.683

16
transition state, 121 kJ/mol above the reactant
C 2.038 -0.811 0.667
C 0.840 -0.663 0.106
C -0.296 -1.625 0.326
N -1.591 -1.024 0.717
C -1.820 0.204 0.434
C -0.795 1.034 -0.285
N -1.363 2.183 -0.359
C 0.510 0.526 -0.762
H 2.257 -1.658 1.302
H 2.830 -0.092 0.502
H -0.022 -2.341 1.098
H -0.483 -2.199 -0.587
H -0.956 3.014 -0.770
H -2.338 1.751 0.222
H 1.300 1.277 -0.763
H 0.358 0.193 -1.796

16
product, -179 kJ/mol relative to the reactant
C 2.004 -0.694 0.690
C 0.824 -0.592 0.081
C -0.289 -1.573 0.290
N -1.572 -0.968 0.656
C -1.768 0.264 0.391
C -0.822 1.179 -0.291
N -1.169 2.402 -0.394
C 0.447 0.552 -0.811
H 2.217 -1.520 1.355
H 2.783 0.041 0.537
H -0.032 -2.289 1.068
H -0.469 -2.148 -0.623
H -0.448 2.941 -0.874
H -2.715 0.710 0.678
H 1.240 1.296 -0.886
H 0.238 0.172 -1.817

Changing bonds at start, saddle and product (Å; atoms numbered as listed): N7–H14 1.01, 1.21, 2.53; C5–H14 2.65, 1.64, 1.09